Computed reactions, easiest found (gas phase, electronic energies; relative to separate molecules; products apart, ions in contact; closed-shell steps only)

product, reaction energy, barrier (kJ/mol)

CCO[C@@H]1N=N[C@@H](CC)CO1
CC=O.CCC1COC=NN1	-18 ± 3	197 ± 3
CCC1=NN=COC1.CCO	+16 ± 3	235 ± 3
C=C.CCOC1NN=CCO1	+76 ± 3	239 ± 3
CC.CCOC1=NN=CCO1	+9 ± 3	321 ± 3


COC1OC(C)(C)N(N)C1=S
CO[C@@]12OC(C)(C)N(N)[C@@H]1S2	+88 ± 3	255 ± 3
C=C(C)N(N)C(=S)C(O)OC	+98 ± 3	312 ± 3
COC1=C(S)N(N)C(C)(C)O1	+98 ± 3	321 ± 3
COC(C)(C)N(N)C(=S)C=O	+66 ± 3	338 ± 3


CN(C)N=C=CCN
C=NC.N#CCCN	-124 ± 2	123 ± 3
C#CNN(C)C.C=N	+167 ± 2	230 ± 2
CN(C)C(C#N)CN	-181 ± 2	235 ± 2


C#C/C=C\C(C)N
C=C=C[C@@H]1N[C@H]1C	+45 ± 2	283 ± 2


C=CC(C)C(/C=C/O)=C(/O)F
C=CC(C)/C(=C/CO)C(=O)F	-69 ± 3	105 ± 3
C=CC=C.OCC=C=C(O)F	+192 ± 3	318 ± 3


CC(O)(CCO)ON
CC(=O)CCO.NO	+50 ± 2	196 ± 2
C=O.CC(C)(O)ON	+83 ± 2	399 ± 2
C[C@@H](O)[C@@](C)(O)ON	-4 ± 2	432 ± 2


CO/C=C(\C)CC(C)(C)CN
C=C(C)CC(C)(C)CN.C=O	+52 ± 3	432 ± 9


CN(CBr)C(=O)O
C=[N+](C)C(=O)O.[Br-]	+162 ± 2	165 ± 2
CNCBr.O=C=O	+5 ± 2	190 ± 2
CO/C(O)=N/CBr	+103 ± 2	334 ± 2
CN1C(Br)C1(O)O	+196 ± 2	356 ± 2
C/N=C(\O)OCBr	+114 ± 2	360 ± 2
OC1(O)CN1CBr	+193 ± 2	373 ± 2


C[C@@]1(O)OCC[C@@H]1NO
CC(=O)C(CCO)NO	+27 ± 3	176 ± 3
CC1(O)OCCC1=N.O	-103 ± 3	264 ± 3
C[C@]1(O)N[C@@H](O)CCO1	-153 ± 3	324 ± 9
C=CC(NO)C(C)(O)O	+41 ± 3	348 ± 3
C.O=C1OCCC1NO	+5 ± 3	368 ± 3


C=NC(C)N=S
C#N.C/C=N/S	-61 ± 9	99 ± 9
C=NS/N=C/C	-73 ± 9	182 ± 9
C=N/C(C)=N/S	-97 ± 9	217 ± 9


C#C[Si]1(C)OCN(N)O1
C#C[Si](C)(O)OCN=N	-124 ± 3	74 ± 3
C#C[Si](C)(N)OCN=O	+15 ± 3	171 ± 3


CN1C2=C(S)C21.NC(=O)CCl
CN1[C@@H]2C(=S)[C@@]21[C@@](N)(O)CCl	-105 ± 3	27 ± 3
CN1C2=C(S[C@@](N)(O)CCl)[C@@H]21	-1 ± 3	97 ± 3